Calculated reaction energies (gas phase, electronic energies; reactants and products apart; closed-shell steps only; from a machine-learned potential)

reaction, reaction energy (kJ/mol)
CNC(=O)ON=S>>CNC(=O)SN=O  -17 ± 2
CNC(=O)ON=S>>C/N=C(/O)ON=S  +83 ± 2
C=C=COCCl.CSN(O)C=O>>C=CC(O/C=[N+](\[O-])SC)OCCl  -64 ± 4
C=C=COCCl.CSN(O)C=O>>C#C[C@@H](OCCl)[C@H](O)N(O)SC  -25 ± 4
C/C=C/C(O)(CO)N(C)CCl>>C/C=C/C(=O)CO.CNCCl  +28 ± 3
C/C=C/C(O)(CO)N(C)CCl>>C=NCCl.CC/C=C(/O)CO  +91 ± 3
C/C=C/C(O)(CO)N(C)CCl>>C=O.CC/C=C(\O)N(C)CCl  +78 ± 3
C/C=C/C(O)(CO)N(C)CCl>>C/N=C\Cl.CC/C=C(/O)CO  +75 ± 3
C/C=C/C(O)(CO)N(C)CCl>>CC[C@@H]1O[C@@]1(CO)N(C)CCl  +60 ± 3
C/C=C/C(O)(CO)N(C)CCl>>C=CC.CN(CCl)C(=O)CO  +3 ± 3
C/C=C/C(O)(CO)N(C)CCl>>CC[C@@H]1OC[C@@]1(O)N(C)CCl  +30 ± 3
CC1(C)CCC1(C)Br>>Br.CC1=CCC1(C)C  +103 ± 2
CC1(C)CCC1(C)Br>>C=C(C)Br.C=C(C)C  +97 ± 2
CC1(C)CCC1(C)Br>>C=C(C)CCC(C)Br  -6 ± 2
CC1(C)OOCCC1N>>CC(C)(O)C(N)CC=O  -225 ± 3
CC1(C)OOCCC1N>>C=C(C)C(N)CCOO  +80 ± 3
CC1(C)OOCCC1N>>C=CC(N)C(C)(C)OO  +60 ± 3
CC1(C)OOCCC1N>>CC(C)OOCCC=N  +75 ± 3
CC1(C)OOCCC1N>>CCOOC(C)(C)C=N  +62 ± 3
C/C=C(\CF)OCO>>C=O.CCC(=O)CF  +9 ± 2
C/C=C(\CF)OCO>>C/C=C(/O)CF.C=O  +57 ± 2
C/C=C(\CF)OCO>>C=CC(=C)OCO.F  +30 ± 2
C/C=C(\CF)OCO>>C[C@@H]1OCO[C@H]1CF  -45 ± 2
C=C1CCC1CS>>C=S.CC1=CCC1  +119 ± 2
C=C1CCC1CS>>C[C@@]12CC[C@@H]1CS2  -22 ± 2
C=C1CCC1CS>>C=C1CCC(S)C1  -88 ± 2
C=C1CCC1CS>>C=C1CCC1.C=S  +122 ± 2
C=C1CCC1CS>>C#CC(CC)CS  +31 ± 2
CCC[C@@](N)(F)[C@H](C)O>>CCCC(=N)C(C)O.F  +64 ± 3
CCC[C@@](N)(F)[C@H](C)O>>C=CC(N)(F)CCC.O  +72 ± 3
CCC[C@@](N)(F)[C@H](C)O>>CC/C=C(/F)C(C)O.N  +116 ± 3
CCC[C@@](N)(F)[C@H](C)O>>CCC/C(N)=C(\C)O.F  +71 ± 3
CCC[C@@](N)(F)[C@H](C)O>>C=C.C[C@H](O)[C@](C)(N)F  +107 ± 3
CCC[C@@](N)(F)[C@H](C)O>>CC(O)C(=N)F.CCC  +82 ± 3
[BH3-][O+]1CC1COC>>BOCCCOC  -248 ± 2
[BH3-][O+]1CC1COC>>BOC(C)COC  -263 ± 2
[BH3-][O+]1CC1COC>>[BH3-][O+]1CC(OC)C1  -18 ± 2
[BH3-][O+]1CC1COC>>COCC12[BH2-][O+]1C2.[H][H]  +80 ± 2
[BH3-][O+]1CC1COC>>[BH3-][O+](C=C)COC  -12 ± 2
CC(=S)N(C)CBr>>C=C(S)N(C)CBr  +64 ± 2
CC(=S)N(C)CBr>>C/N=C(\C)SCBr  +37 ± 2
CC(=S)N(C)CBr>>C=NC(C)=S.CBr  +114 ± 2
CONC1=COC1CBr>>C=O.N=C1COC1CBr  -133 ± 3
CONC1=COC1CBr>>CON/C(C=O)=C\CBr  -125 ± 3
CONC1=COC1CBr>>CON/C(C=O)=C/CBr  -120 ± 3
CONC1=COC1CBr>>CO/N=C\[CH-]/[O+]=C/CBr  +67 ± 9
C[C@@H]1C(=O)[C@H]2C[C@@H]1C2>>C=CC(=O)C(C)C=C  +33 ± 1
C[C@@H]1C(=O)[C@H]2C[C@@H]1C2>>C[C@@H]1C=C[C@H](C)C1=O  -53 ± 1
C[C@@H]1C(=O)[C@H]2C[C@@H]1C2>>C=C[C@H]1C[C@@H](C=O)C1  +69 ± 1
C[C@@H]1C(=O)[C@H]2C[C@@H]1C2>>CC1=C(O)[C@H]2C[C@@H]1C2  +104 ± 1
C[C@@H]1C(=O)[C@H]2C[C@@H]1C2>>C[C@H](C=O)[C@@H]1C=CC1  +85 ± 1